Calculated reactions, lowest barriers found (gas phase, no zero-point energy; reactants and products apart; closed-shell steps only)

Reactant: C=CCC(C)(C=C)C=N
Product: C=CCN/C=C(/C)C=C
Barrier: 179 ± 3 kJ/mol
Reaction energy: 10 ± 3 kJ/mol

Reactant: C=CCC(C)(C=C)C=N
Product: C=C[C@@]1(C)C=N[C@H](C)C1
Barrier: 220 ± 3 kJ/mol
Reaction energy: -80 ± 3 kJ/mol

Reactant: C=CCC(C)(C=C)C=N
Product: C=CC.C=CC(=C)C=N
Barrier: 221 ± 3 kJ/mol
Reaction energy: 77 ± 3 kJ/mol

Reactant: C=CCC(C)(C=C)C=N
Product: C=CC.C=CC(C)=C=N
Barrier: 285 ± 3 kJ/mol
Reaction energy: 97 ± 3 kJ/mol

Reactant: C=CCC(C)(C=C)C=N
Product: CC1(C=N)C=CCCC1
Barrier: 301 ± 3 kJ/mol
Reaction energy: -100 ± 3 kJ/mol

Reactant: C=CCC(C)(C=C)C=N
Product: C=C[C@@H]1[C@@H](C)[C@@]1(C)C=N
Barrier: 349 ± 9 kJ/mol
Reaction energy: 1 ± 3 kJ/mol

Reactant: C=CCC(C)(C=C)C=N
Product: C=C1CCCC1(C)C=N
Barrier: 444 ± 3 kJ/mol
Reaction energy: -86 ± 3 kJ/mol

Reactant: C[C@@H]1O[C@]1(N)F.Cc1c[nH]nc1Cl
Product: Cc1c[nH]nc1N[C@]1(F)O[C@H]1C.Cl
Barrier: 206 ± 4 kJ/mol
Reaction energy: -17 ± 4 kJ/mol

Reactant: C[C@@H]1O[C@]1(N)F.Cc1c[nH]nc1Cl
Product: C[C@H](O)[C@@](N)(F)Cc1c[nH]nc1Cl
Barrier: 216 ± 4 kJ/mol
Reaction energy: -151 ± 4 kJ/mol

Reactant: C[C@@H]1O[C@]1(N)F.Cc1c[nH]nc1Cl
Product: C[C@@H]1C(Cl)=NN[C@H]1N[C@]1(F)O[C@H]1C
Barrier: 277 ± 4 kJ/mol
Reaction energy: 24 ± 4 kJ/mol

Reactant: C[C@@H]1O[C@]1(N)F.Cc1c[nH]nc1Cl
Product: C[C@@H]1O[C@@]1(F)N[C@]1(C)CNN=C1Cl
Barrier: 318 ± 4 kJ/mol
Reaction energy: 42 ± 4 kJ/mol

Reactant: CNO/C(C)=C(/S)NC
Product: CN[NH+](C)/C(S)=C(/C)[O-]
Barrier: 65 ± 3 kJ/mol
Reaction energy: -51 ± 3 kJ/mol

Reactant: CNO/C(C)=C(/S)NC
Product: CNC(S)(NC)C(C)=O
Barrier: 80 ± 9 kJ/mol
Reaction energy: -190 ± 3 kJ/mol

Reactant: C[C@@H]1C(=N)O[C@@H]1F
Product: CC=C=N.O=CF
Barrier: 202 ± 2 kJ/mol
Reaction energy: 84 ± 2 kJ/mol

Reactant: C[C@@H]1C(=N)O[C@@H]1F
Product: C/C=C\F.N=C=O
Barrier: 233 ± 2 kJ/mol
Reaction energy: 8 ± 2 kJ/mol

Reactant: O=C(O)C#CO.c1cc[nH]c1
Product: C1=CN=CC1.O=C=C=C(O)O
Barrier: 12 ± 3 kJ/mol
Reaction energy: 29 ± 3 kJ/mol

Reactant: O=C(O)C#CO.c1cc[nH]c1
Product: OC(O)=C=C(O)c1ccc[nH]1
Barrier: 141 ± 3 kJ/mol
Reaction energy: -69 ± 3 kJ/mol

Reactant: C[SiH](N)C#CCC=S
Product: C[SiH](N)c1cccs1
Barrier: 173 ± 2 kJ/mol
Reaction energy: -202 ± 2 kJ/mol

Reactant: C[SiH](N)C#CCC=S
Product: C[SiH](N)C1=C=CCS1
Barrier: 212 ± 2 kJ/mol
Reaction energy: 116 ± 9 kJ/mol

Reactant: C[SiH](N)C#CCC=S
Product: C=C=C(C=S)[SiH](C)N
Barrier: 230 ± 2 kJ/mol
Reaction energy: -6 ± 2 kJ/mol

Reactant: C[SiH](N)C#CCC=S
Product: C[SiH](N)C#C/C=C/S
Barrier: 230 ± 2 kJ/mol
Reaction energy: -15 ± 2 kJ/mol

Reactant: O[C@@H]1OCC[C@@H]1S
Product: O=CC(S)CCO
Barrier: 185 ± 2 kJ/mol
Reaction energy: 23 ± 2 kJ/mol

Reactant: O[C@@H]1OCC[C@@H]1S
Product: O=C1CCCO1.S
Barrier: 306 ± 2 kJ/mol
Reaction energy: -21 ± 2 kJ/mol

Reactant: O[C@@H]1OCC[C@@H]1S
Product: OC1C=CCO1.S
Barrier: 332 ± 9 kJ/mol
Reaction energy: 91 ± 2 kJ/mol

Reactant: O[C@@H]1OCC[C@@H]1S
Product: C1=COCC1.OS
Barrier: 350 ± 2 kJ/mol
Reaction energy: 173 ± 2 kJ/mol

Reactant: O[C@@H]1OCC[C@@H]1S
Product: O/C=C(/S)CCO
Barrier: 351 ± 2 kJ/mol
Reaction energy: 62 ± 2 kJ/mol

Reactant: O[C@@H]1OCC[C@@H]1S
Product: C=CC(S)C(O)O
Barrier: 363 ± 2 kJ/mol
Reaction energy: 29 ± 2 kJ/mol

Reactant: C=C(C)C1(CC)PSCC1=O
Product: C=C.CC(C)=C1PSCC1=O
Barrier: 234 ± 3 kJ/mol
Reaction energy: 94 ± 3 kJ/mol

Reactant: C=C(C)C1(CC)PSCC1=O
Product: C=C.C=C(C)C1=C(O)CSP1
Barrier: 251 ± 3 kJ/mol
Reaction energy: 146 ± 3 kJ/mol

Reactant: C=C(C)C1(CC)PSCC1=O
Product: C#CC.CCC1=C(O)CSP1
Barrier: 298 ± 3 kJ/mol
Reaction energy: 192 ± 3 kJ/mol

Reactant: C=C1[C@@H](F)CN[C@@H]1S
Product: C=C1[C@@H](F)C[NH2+][C@@H]1[S-]
Barrier: 121 ± 2 kJ/mol
Reaction energy: 77 ± 2 kJ/mol

Reactant: C=C1[C@@H](F)CN[C@@H]1S
Product: C[C@]12S[C@H]1NC[C@@H]2F
Barrier: 226 ± 2 kJ/mol
Reaction energy: -36 ± 2 kJ/mol

Reactant: C=C1[C@@H](F)CN[C@@H]1S
Product: C=CC(F)CNC=S
Barrier: 235 ± 9 kJ/mol
Reaction energy: -13 ± 3 kJ/mol

Reactant: C=C1[C@@H](F)CN[C@@H]1S
Product: FCC1=CCNC1S
Barrier: 277 ± 2 kJ/mol
Reaction energy: -4 ± 2 kJ/mol

Reactant: C=C1[C@@H](F)CN[C@@H]1S
Product: C=NC(S)/C(C)=C/F
Barrier: 337 ± 2 kJ/mol
Reaction energy: 55 ± 2 kJ/mol

Reactant: C/C=C1\NC1C.C=C1CC(=O)S1
Product: C=C1C[C@@](O)([C@H](C)C2=N[C@@H]2C)S1
Barrier: 101 ± 4 kJ/mol
Reaction energy: -48 ± 4 kJ/mol

Reactant: C/C=C1\NC1C.C=C1CC(=O)S1
Product: C[C@@H](C[C@@H]1CC(=O)S1)C1=N[C@@H]1C
Barrier: 137 ± 4 kJ/mol
Reaction energy: -132 ± 4 kJ/mol

Reactant: CC(C)=C(N)CN1CO1
Product: CC(C)=C(N)CNC=O
Barrier: 166 ± 9 kJ/mol
Reaction energy: -287 ± 3 kJ/mol

Reactant: CC(C)=C(N)CN1CO1
Product: CC(C)=C(N)/C=N/CO
Barrier: 175 ± 9 kJ/mol
Reaction energy: -211 ± 3 kJ/mol

Reactant: CC(C)=C(N)CN1CO1
Product: C=[N+]([O-])CC(N)=C(C)C
Barrier: 181 ± 3 kJ/mol
Reaction energy: -50 ± 3 kJ/mol

Reactant: C[C@@H]1N[C@H]2C(=O)N12
Product: CC1N=C([O-])C=[NH+]1
Barrier: 8 ± 2 kJ/mol
Reaction energy: -148 ± 2 kJ/mol

Reactant: C[C@@H]1N[C@H]2C(=O)N12
Product: CC1N=CN1.[C-]#[O+]
Barrier: 113 ± 2 kJ/mol
Reaction energy: -112 ± 2 kJ/mol